Computed reactions, easiest found (gas phase, electronic energies; relative to separate molecules; machine-learned potential, ±2 kJ/mol)

product, barrier, reaction energy (kJ/mol)

C/C=C(F)/N=C/CO
C/C=C(\F)NC1CO1	223	+74
C/C=C(\F)N/C=C/O	303	+43  ([1,3] hydrogen shift)

CN1C/C1=N/Cl.Cl[C@@H](Br)[C@H]1CN1
CNC/C(=N/Cl)N1C[C@@H]1[C@@H](Cl)Br	108	-177